Computed reactions and their energies (electronic energies, gas phase; relative to separate molecules; from a machine-learned potential, ±0.8 kcal/mol)

N[C@H:1]1C[C@@H:2]1Cl.[SH+]=CC=[B-:3]1C[CH2:4]1 → N[C@H:1]1C[C@H:2](Cl)/[B-:3](=C/C=[SH+])C[CH2:4]1 (two become one): broken C1–C2, B3–C4; formed C1–C4, C2–B3; ΔE = -71.6 kcal/mol